Computed reactions, easiest found (gas phase, electronic energies; reactants and products apart; from a machine-learned potential, ±0.5 kcal/mol)

reactant: C=C=CC.[CH2-][S+](C)C
product: [CH2-]/C(=C\C)C[S+](C)C
barrier: 19.9 kcal/mol
reaction energy: -14.6 kcal/mol

reactant: C=C=CC.[CH2-][S+](C)C
product: [CH2-]/C(=C/C)C[S+](C)C
barrier: 22.9 kcal/mol
reaction energy: -12.4 kcal/mol

* * *

reactant: C=C(N)N(O)CN
product: C/C(N)=[N+](\[O-])CN
barrier: 24.4 kcal/mol
reaction energy: -4.0 kcal/mol

reactant: C=C(N)N(O)CN
product: C/C(N)=N/O.C=N
barrier: 34.3 kcal/mol
reaction energy: +1.5 kcal/mol

reactant: C=C(N)N(O)CN
product: CC(=N)N(O)CN
barrier: 59.9 kcal/mol
reaction energy: -10.7 kcal/mol

reactant: C=C(N)N(O)CN
product: C=C(N)/N=C/N.O
barrier: 67.3 kcal/mol
reaction energy: -35.8 kcal/mol